Calculated reactions, lowest barriers found (gas phase, electronic energies; products apart; closed-shell steps only)

C#CCC(=O)CC(=O)c1ccc(F)cc1
* O=C1C=C=CC(O)(c2ccc(F)cc2)C1, barrier 202 ± 4 kJ/mol, energy change +84 ± 4 kJ/mol
* O=C1C=C=CC2(C=CC(F)=CC2)C(=O)C1, barrier 268 ± 4 kJ/mol, energy change +112 ± 4 kJ/mol

CC1(C)C[C@](N)(Cl)[C@@]1(C)O
* CC1(C)CC(=N)C1(C)O.Cl, barrier 110 ± 3 kJ/mol, energy change +80 ± 3 kJ/mol  (loss of hydrogen chloride)
* C=C(O)C(N)(Cl)CC(C)C, barrier 301 ± 9 kJ/mol, energy change +8 ± 3 kJ/mol
* C=C1C(C)(C)CC1(N)Cl.O, barrier 313 ± 3 kJ/mol, energy change +86 ± 3 kJ/mol  (loss of water)
* CC(=O)C(N)(Cl)CC(C)C, barrier 315 ± 3 kJ/mol, energy change -38 ± 3 kJ/mol
* CC(=O)C(C)(C)CC(N)Cl, barrier 330 ± 3 kJ/mol, energy change -47 ± 3 kJ/mol
* CC(C)(C)C(C)(O)C(=N)Cl, barrier 389 ± 3 kJ/mol, energy change -6 ± 3 kJ/mol

C=C1[C@H](C)C(C)=C(OC)[C@H]1C
* COC1=C(C)[C@@]2(C)C[C@H]2[C@@H]1C, barrier 277 ± 9 kJ/mol, energy change +24 ± 2 kJ/mol